Easiest reactions found, calculated (gas phase, no zero-point energy; reactants and products apart; closed-shell steps only; ±0.6 kcal/mol)

Reactant: CC(C)CF.NO
Product: CC(C)CF.[NH3+][O-]
Barrier: 54 kcal/mol
Reaction energy: 25 kcal/mol

---

Reactant: NO.O=C(O)CCF
Product: O.O=C(CCF)NO
Barrier: 35 kcal/mol
Reaction energy: -2 kcal/mol

Reactant: NO.O=C(O)CCF
Product: NOC(O)(O)CCF
Barrier: 39 kcal/mol
Reaction energy: -3 kcal/mol

Reactant: NO.O=C(O)CCF
Product: NOC(=O)CCF.O
Barrier: 42 kcal/mol
Reaction energy: -2 kcal/mol

Reactant: NO.O=C(O)CCF
Product: ONC(O)(O)CCF
Barrier: 42 kcal/mol
Reaction energy: 0 kcal/mol

Reactant: NO.O=C(O)CCF
Product: CCF.NOC(=O)O
Barrier: 80 kcal/mol
Reaction energy: -3 kcal/mol

---

Reactant: N#CCF.c1c[nH]cn1
Product: FCC1=N[C@H]2C=N[C@@H]1N2
Barrier: 36 kcal/mol
Reaction energy: 19 kcal/mol

Reactant: N#CCF.c1c[nH]cn1
Product: N=C(CF)C1C=NC=N1
Barrier: 45 kcal/mol
Reaction energy: 4 kcal/mol

Reactant: N#CCF.c1c[nH]cn1
Product: FC=C=NC1NC=CN1
Barrier: 46 kcal/mol
Reaction energy: 40 kcal/mol

Reactant: N#CCF.c1c[nH]cn1
Product: N=C(CF)n1ccnc1
Barrier: 47 kcal/mol
Reaction energy: -12 kcal/mol

Reactant: N#CCF.c1c[nH]cn1
Product: FC=C=NC1CN=CN1
Barrier: 54 kcal/mol
Reaction energy: 30 kcal/mol

Reactant: N#CCF.c1c[nH]cn1
Product: N#C[C@H](F)[C@@H]1C=NCN1
Barrier: 61 kcal/mol
Reaction energy: 3 kcal/mol

---

Reactant: CC(=O)NCF.c1c[nH]cn1
Product: CC(O)(NCF)n1ccnc1
Barrier: 45 kcal/mol
Reaction energy: -1 kcal/mol

Reactant: CC(=O)NCF.c1c[nH]cn1
Product: CC(=O)N[C@H](F)[C@@H]1N=CCN1
Barrier: 68 kcal/mol
Reaction energy: 2 kcal/mol